Computed reactions and barriers (gas phase, no zero-point energy; products apart; machine-learned potential)

reactant: CC([NH:2]C[C@H]([C@H]1CO1)[NH2:1])=[O:3]
product: C/C(=[N:2]/C[C@H]([C@H]1CO1)[NH2:1])[OH:3]
bonds: broken N1–H4, N2–H5; formed N1–H5, O3–H4
barrier: 149 ± 3 kJ/mol
reaction energy: +45 ± 3 kJ/mol

reactant: CC(=O)NC[C@@H](N)[C@H:1]1[CH2:2][O:3]1
product: CC(=O)NCC(N)[CH2:1][CH:2]=[O:3]
bonds: broken C1–O3, C2–H4; formed C1–H4
barrier: 264 ± 9 kJ/mol
reaction energy: -95 ± 3 kJ/mol

reactant: N[C@H](CNC([CH3:1])=[O:2])[C@H]1CO1
product: N[C@H](CNC(=[CH2:1])[OH:2])[C@H]1CO1
bonds: broken C1–H3; formed O2–H3
barrier: 283 ± 3 kJ/mol
reaction energy: +110 ± 3 kJ/mol

reactant: N[C@H](C[NH:1][C:2](=O)[CH3:3])[C@H]1CO1
product: N[C@H](C[N:1]=[C:2]=O)[C@H]1CO1.[CH4:3]
bonds: broken N1–H4, C2–C3; formed C3–H4
barrier: 365 ± 3 kJ/mol
reaction energy: +67 ± 3 kJ/mol